Computed activation energies (electronic energies, gas phase; from a machine-learned potential, ±0.03 eV)

reaction, barrier (eV)
CC1=C(C)C(S)=NN[SiH2]1>>CC1=C(C)C(=S)NN[SiH2]1  1.26
CC1=C(C)C(S)=NN[SiH2]1>>CC1=[SiH]NNC(S)=C1C  2.49
CC1=C(C)C(S)=NN[SiH2]1>>CC1=C(S)N=N[SiH2]C1C  2.61
CC1=C(C)C(S)=NN[SiH2]1>>C[C@H]1[C@]2(C)[SiH2]N=N[C@]12S  3.42